Calculated start, saddle point and product (electronic energies, gas phase; from a machine-learned potential, ±0.03 eV)

C[C@]1(OCF)C[C@]2(N)O[C@H]12 → C[C@]1(OCF)C[C@@]1(N)C=O

Start (Å)
C 1.3 0.7 -1.2
C 0.4 -0.0 -0.2
O 0.6 -1.4 -0.1
C 0.5 -2.1 -1.3
F -0.8 -2.1 -1.8
C -1.1 0.4 -0.1
C -0.8 0.8 1.3
N -1.8 0.8 2.4
O 0.2 1.9 1.3
C 0.6 0.5 1.3
H 1.3 1.7 -1.0
H 2.3 0.3 -1.2
H 0.9 0.5 -2.2
H 1.2 -1.7 -2.1
H 0.8 -3.1 -1.1
H -1.4 1.1 -0.8
H -1.7 -0.5 -0.2
H -1.3 1.0 3.3
H -2.5 1.4 2.2
H 1.3 0.1 2.0

Saddle point (Å), 0.95 eV above the start
C 1.0 0.8 -1.1
C 0.4 -0.1 -0.1
O 0.8 -1.5 -0.2
C 0.7 -2.1 -1.4
F -0.6 -2.2 -1.9
C -1.2 0.0 0.0
C -1.0 0.6 1.4
N -1.7 1.4 2.1
O 1.0 1.6 1.6
C 0.6 0.4 1.4
H 0.9 1.8 -0.8
H 2.1 0.6 -1.1
H 0.6 0.7 -2.1
H 1.3 -1.5 -2.2
H 1.1 -3.1 -1.3
H -1.7 0.7 -0.7
H -1.7 -0.9 0.0
H -1.2 1.8 2.9
H -2.6 1.8 1.8
H 0.9 -0.5 2.0

Product (Å), -0.78 eV from the start
C 0.2 1.1 -1.5
C 0.1 0.1 -0.4
O 1.0 -0.9 -0.5
C 0.6 -2.0 -1.3
F -0.1 -2.9 -0.5
C -1.2 -0.2 0.2
C -0.2 0.6 1.0
N -0.3 2.0 1.2
O 0.9 0.3 3.1
C 0.5 -0.2 2.1
H -0.5 2.0 -1.3
H 1.2 1.5 -1.6
H -0.0 0.7 -2.5
H -0.1 -1.7 -2.0
H 1.4 -2.5 -1.7
H -2.1 0.4 -0.1
H -1.5 -1.2 0.6
H -0.9 2.1 2.1
H 0.5 2.4 1.4
H 0.6 -1.3 1.9

Bond lengths, start to saddle to product (Å; atoms in order): C2–C10 1.53, 1.61, 2.56; C7–O9 1.46, 2.26, 2.37; C2–C7 2.15, 2.11, 1.51


CC1(N)SCO/C1=N\N → CC(=N)/C(=N/N)OCS

Start (Å)
C -1.3 -0.1 1.7
C -0.1 0.3 0.8
N -0.1 1.8 0.6
S 1.4 -0.4 1.5
C 2.1 -0.3 -0.1
O 1.1 -0.6 -1.1
C -0.1 -0.4 -0.5
N -1.2 -0.7 -1.1
N -1.0 -1.4 -2.3
H -1.3 -1.2 1.8
H -2.2 0.2 1.2
H -1.2 0.4 2.7
H -0.0 2.2 1.5
H 0.6 2.0 0.0
H 2.5 0.7 -0.4
H 2.9 -1.0 -0.3
H -1.9 -1.3 -2.9
H -0.2 -1.1 -2.8

Saddle point (Å), 1.35 eV above the start
C -1.8 0.3 1.5
C -0.6 0.7 0.7
N 0.1 1.8 1.0
S 2.2 -0.4 1.3
C 2.2 -0.5 -0.5
O 1.0 0.3 -1.1
C -0.2 -0.1 -0.5
N -1.0 -0.9 -0.9
N -0.6 -1.6 -2.0
H -1.6 -0.7 1.9
H -2.6 0.2 0.9
H -2.0 1.0 2.3
H -0.1 2.3 1.8
H 1.0 1.9 0.6
H 3.0 0.1 -0.9
H 2.1 -1.5 -0.8
H -1.3 -2.1 -2.5
H 0.2 -1.2 -2.5

Product (Å), 0.54 eV from the start
C -2.0 0.3 1.5
C -0.8 0.8 0.8
N -0.1 1.9 1.1
S 2.6 -0.4 0.9
C 2.0 -0.3 -0.8
O 0.8 0.5 -1.0
C -0.3 0.0 -0.4
N -0.9 -1.0 -0.7
N -0.4 -1.7 -1.8
H -1.8 -0.7 1.9
H -2.8 0.2 0.8
H -2.2 0.9 2.3
H -0.6 2.3 1.9
H 2.7 1.0 1.1
H 2.8 0.2 -1.4
H 1.9 -1.3 -1.1
H -1.2 -2.2 -2.2
H 0.0 -1.1 -2.5

Changing bonds at start, saddle and product (Å; atoms numbered as listed): C2–S4 1.85, 3.03, 3.52; N3–H14 1.01, 1.02, 2.91; S4–H14 2.96, 2.66, 1.34